Calculated reaction energies (gas phase, electronic energies; reactants and products apart; closed-shell steps only; ±0.6 kcal/mol)

CS/C(N=[CH2:1])=[CH:2]\S → CSC1=N[CH2:1][CH:2]1S (ring closure (ring of 4)): formed C1-C2; ΔE 1 kcal/mol

C=N/C(=C/[SH:1])[S:2][CH3:3] → C=NC(C=[S:1])=[S:2].[CH4:3] (loss of methane): broken S1-H4, S2-C3; formed C3-H4; ΔE 16 kcal/mol

C=N/[C:1](=C/[SH:2])SC → C=N[CH:1](C=[S:2])SC (rearrangement): broken S2-H3; formed C1-H3; ΔE 6 kcal/mol

C(=C(\N=[CH2:1])[S:3][CH3:4])/[SH:2] → C(/C(=N/[CH2:1][CH3:4])[SH:3])=[S:2] (rearrangement): broken S2-H5, S3-C4; formed C1-C4, S3-H5; ΔE -8 kcal/mol

---

C=C(C)[CH:2](C=[CH2:1])[O:3][NH2:4] → C=C(C)/[CH:2]=C/[CH3:1].[O:3]=[NH:4] (fragmentation): broken C2-O3, N4-H5; formed C1-H5; ΔE 18 kcal/mol

C=C[CH:1](C(C)=[CH2:4])[O:2][NH2:3] → C=C[CH:1]=C(C)[CH3:4].[O:2]=[NH:3] (fragmentation): broken C1-O2, N3-H5; formed C4-H5; ΔE 19 kcal/mol

C=CC(O[NH2:1])[C:2](C)=[CH2:3] → C=C[C@@H]1O[NH:1][CH2:3][C@H:2]1C (rearrangement): broken N1-H4; formed N1-C3, C2-H4; ΔE -14 kcal/mol

---

CC[CH:1]1C[B:2]1S.[SiH3]C(P)(S)[CH3:3] → CC[CH2:1]C[B:2](S)[CH2:3]C([SiH3])(P)S (two become one): broken C1-B2, C3-H4; formed C1-H4, B2-C3; ΔE -40 kcal/mol

---

C([C@@H:3]1CCS[C@H:2]1[NH2:1])=[S:4] → C(=[CH:3]\CCS[CH:2]=[NH:1])/[SH:4] (rearrangement): broken N1-H5, C2-C3; formed S4-H5; ΔE 14 kcal/mol

C([C@@H:2]1CCS[C@H]1[NH2:1])=[S:3] → C(=[C:2]1\CCSC1[NH2:1])/[SH:3] (rearrangement): broken N1-H4, C2-H5; formed N1-H5, S3-H4; ΔE -1 kcal/mol

C1C[C@@H]([CH:3]=[S:4])[C@H:2]([NH2:1])S1 → C1CC([CH2:3][SH:4])[C:2](=[NH:1])S1 (rearrangement): broken N1-H5, C2-H6; formed C3-H6, S4-H5; ΔE -12 kcal/mol

N[C@@H:1]1[S:2]CC[C@H:3]1C=S → N/[CH:1]=[C:3](\C=S)CC[SH:2] (rearrangement): broken C1-S2, C3-H4; formed S2-H4; ΔE 2 kcal/mol

S=C[C@@H]1CC[S:3][C@H:2]1[NH2:1] → S=CC(CC[SH:3])[CH:2]=[NH:1] (rearrangement): broken N1-H4, C2-S3; formed S3-H4; ΔE 16 kcal/mol

N[C@H]1[C@H](C=S)[CH2:3][CH2:2][S:1]1 → N[C@@H]([C@H](C=S)[CH:3]=[CH2:2])[SH:1] (rearrangement): broken S1-C2, C3-H4; formed S1-H4; ΔE 21 kcal/mol